Calculated relative energies of isomers, kJ/mol (gas phase, no zero-point energy; best shapes found; ±3 kJ/mol)

C=CB(O)N(S)C(C)=O < C=C1OCCB(O)N1S < C=CB(O)N(S)C(=C)O < OB1CCO/C(=N/S)C1 < C/C(=N\S)OCCB=O
0, 30, 88, 99, 103